Calculated reaction path (gas phase, electronic energies; from a machine-learned potential, ±3 kJ/mol)

CCN(C(=S)OC)C(C)N → CC/N=C(/S)OC.CC=N

Start (Å)
C 1.873 -0.633 -0.786
C 0.862 0.499 -0.903
N -0.229 0.393 0.067
C -1.318 -0.346 -0.216
S -2.565 -0.670 0.837
O -1.282 -0.812 -1.475
C -2.385 -1.597 -1.927
C -0.063 0.889 1.459
C 0.917 2.043 1.530
N 0.309 -0.125 2.417
H 2.629 -0.541 -1.565
H 1.379 -1.598 -0.897
H 2.381 -0.615 0.178
H 0.429 0.511 -1.896
H 1.350 1.457 -0.751
H -2.133 -1.864 -2.949
H -3.305 -1.019 -1.893
H -2.499 -2.483 -1.309
H -1.051 1.241 1.745
H 1.940 1.722 1.334
H 0.882 2.439 2.540
H 0.654 2.836 0.830
H -0.411 -0.838 2.448
H 1.183 -0.564 2.163

Saddle point (Å), 149 kJ/mol above the start
C 1.536 0.216 -1.638
C 0.304 1.075 -1.391
N -0.454 0.614 -0.234
C -1.277 -0.351 -0.405
S -2.240 -1.034 0.890
O -1.429 -0.872 -1.655
C -2.311 -1.971 -1.858
C 0.312 0.889 2.354
C 1.739 1.291 2.397
N -0.137 -0.262 2.677
H 2.127 0.613 -2.464
H 1.243 -0.804 -1.881
H 2.167 0.187 -0.749
H -0.316 1.095 -2.290
H 0.613 2.101 -1.183
H -2.246 -2.192 -2.919
H -3.333 -1.711 -1.591
H -1.999 -2.833 -1.273
H -0.421 1.614 2.027
H 2.382 0.463 2.687
H 1.876 2.119 3.092
H 2.029 1.644 1.407
H -1.173 -0.608 2.066
H 0.558 -0.960 2.919

Product (Å), 122 kJ/mol from the start
C 1.719 0.045 -1.686
C 0.485 0.880 -1.377
N -0.263 0.303 -0.263
C -1.141 -0.565 -0.536
S -2.094 -1.364 0.727
O -1.406 -0.948 -1.810
C -2.470 -1.863 -2.059
C 0.210 1.063 2.654
C 1.629 1.476 2.448
N -0.206 0.015 3.245
H 2.315 0.514 -2.469
H 1.431 -0.951 -2.020
H 2.339 -0.061 -0.796
H -0.132 0.977 -2.271
H 0.789 1.882 -1.071
H -2.525 -1.954 -3.139
H -3.414 -1.479 -1.676
H -2.260 -2.836 -1.618
H -0.546 1.720 2.230
H 2.317 0.765 2.903
H 1.807 2.467 2.867
H 1.828 1.530 1.378
H -1.447 -0.754 1.739
H 0.582 -0.537 3.584

Changing bonds at start, saddle and product (Å; atoms numbered as listed): N3–C8 1.49, 2.71, 3.05; N10–H23 1.01, 1.25, 2.10; S5–H23 2.69, 1.64, 1.35